Loss of isocyanic acid, calculated (gas phase, electronic energies; products apart, ions in contact; closed-shell steps only)

reaction energy, barrier in kcal/mol
C=C(CF)SC(=N)O → CC(=S)CF.N=C=O: -2.5 ± 0.6, 34.5 ± 0.6
C=C(CF)SC(=N)O → C=C(S)CF.N=C=O: 1.4 ± 0.6, 45.3 ± 0.6
N=C(O)OC/C(=C\F)CN → N=C=O.NC/C(=C/F)CO: 5.5 ± 0.7, 49.6 ± 0.7
C=C1SC(=O)CC1C(N)=O → CC1=CCC(=O)S1.N=C=O: 13.6 ± 0.7, 50.1 ± 0.7
O=CNC(=O)F → N=C=O.O=CF: 18.2 ± 0.4, 55.4 ± 0.4
CC(Cl)CN=C=O → C=C(C)Cl.N=C=O: 17.1 ± 0.5, 79.4 ± 0.5
NC(=O)C[NH3+] → C[NH3+].N=C=O: 7.5 ± 0.3, 84.6 ± 0.4